Isomers, calculated energies in kcal/mol (gas phase, no zero-point energy; best shapes found; ±0.6 kcal/mol)

| isomer | energy |
|---|---|
| NC1CC(=O)NC1=O | 0.0 |
| NC(=O)C1CC(=O)N1 | 15.4 |
| N=C(O)C1CC(=O)N1 | 27.1 |
| NC(=O)C(N)C=C=O | 30.9 |
| N/C(O)=C1/CC(=O)N1 | 43.8 |
| NC(=O)C1C=C(O)N1 | 45.3 |
| C=C([O-])/[NH+]=C/C(N)=O | 49.2 |
| N[C@]1(O)[C@@H]2CC(=O)N21 | 62.9 |

| isomer | energy |
|---|---|
| CC(C=O)N=C=O | 0.0 |
| O=CC1CC(=O)N1 | 10.0 |
| O=C1C/C(=C\O)N1 | 19.9 |
| NC(C=O)C=C=O | 25.7 |
| O=CC1C=C(O)N1 | 39.7 |
| C=C([O-])/[NH+]=C\C=O | 53.3 |